Easiest reactions found, calculated (gas phase, electronic energies; relative to separate molecules; from a machine-learned potential)

product, barrier, reaction energy (kJ/mol)

Reactions of C#CCCC(=O)C=C.C=C/C=C/OC
C#CCCC1=CC[C@@H](OC)[C@H](C=C)O1	128 ± 2	-84 ± 2  ([4+2] cycloaddition)

---

Reactions of C=CC(=C)OC.CC(=O)/C=C\S
COC1=CC[C@@H](C(C)=O)[C@@H](S)C1	102 ± 4	-160 ± 4  ([4+2] cycloaddition)

---

Reactions of C=CC(=C)OC.COC/C=C\C(C)=O
COC/C=C\C1(C)CC=C(OC)CO1	154 ± 2	-61 ± 2  ([4+2] cycloaddition)

---

Reactions of C=CC(=C)OC.C=CC(=O)CCC
C=CC1(CCC)CC=C(OC)CO1	147 ± 2	-73 ± 2  ([4+2] cycloaddition)
C=C=C(CCC)OCC(C=C)OC	274 ± 2	77 ± 2  (addition)

---

Reactions of C=CC(=C)OC.CC(=O)/C=C/c1cccs1
COC1=CC[C@@H](c2cccs2)[C@H](C(C)=O)C1	86 ± 5	-167 ± 5  ([4+2] cycloaddition)

---

Reactions of C=CC(=C)OC.CC(=O)/C=C/CC(=O)O
COC1=CCC(C)(/C=C/CC(=O)O)OC1	153 ± 3	-73 ± 3  ([4+2] cycloaddition)

---

Reactions of C=CC(=C)OC.C=CC(C)=O
COC1=CCC(C(C)=O)CC1	75 ± 2	-179 ± 2  ([4+2] cycloaddition)
COC1=CCCC(C(C)=O)C1	78 ± 2	-179 ± 2  ([4+2] cycloaddition)
C=C(OC)C1CCC=C(C)O1	98 ± 2	-108 ± 2  ([4+2] cycloaddition)
C=C(OC)C1CC=C(C)OC1	120 ± 2	-105 ± 2  ([4+2] cycloaddition)
C=CC1(C)CC=C(OC)CO1	148 ± 2	-71 ± 2  ([4+2] cycloaddition)
C=CC(=C)OC(C)C(=C)OC	168 ± 2	-18 ± 2  (addition)
C=CC(=C)OC(C)(C=C)OC	169 ± 2	-16 ± 2  (addition)

---

Reactions of C=CC(=C)OC.CC(=O)/C=C/[SiH3]
COC1=CC[C@@H](C(C)=O)[C@H]([SiH3])C1	72 ± 4	-167 ± 4  ([4+2] cycloaddition)
C/C=C(\C[SiH2]/C=C/C(C)=O)OC	137 ± 4	-127 ± 4  (addition)
CO/C(C)=C/C[SiH2]/C=C/C(C)=O	151 ± 4	-127 ± 4  (addition)
C=C[C@@]1(OC)COC(C)=C[C@@H]1[SiH3]	157 ± 4	-75 ± 4  ([4+2] cycloaddition)
C=CC(C)(OC)OC(=C)/C=C/[SiH3]	164 ± 4	-18 ± 4  (addition)
C=C=C(CC(C[SiH3])C(C)=O)OC	184 ± 4	-22 ± 4  (addition)
C/C=C(/C[SiH2]/C=C/C(C)=O)OC	202 ± 4	-117 ± 4  (addition)